Calculated reaction energies (electronic energies, gas phase; relative to separate molecules; products apart, ions in contact; closed-shell steps only; machine-learned potential)

From CCCC(S)(C/C=N\N)OC

| product | reaction energy (eV) |
|---|---|
| CCCC(=S)C/C=N\N.CO | 0.58 ± 0.03 |
| C=CNN.CCCC(=S)OC | 0.61 ± 0.03 |
| CCCC(S)(C/C=[NH+]\[NH-])OC | 0.90 ± 0.03 |
| C/C=N\N.CCCC(=S)OC | 0.22 ± 0.03 |
| CCCC(S)(C[C]NN)OC | 1.79 ± 0.03 |
| C#[N+][NH-].CCCC(C)(S)OC | 1.98 ± 0.03 |
| CCC.COC(=S)C/C=N\N | 0.33 ± 0.03 |

From COC1=C(F)SC=CN1C

| product | reaction energy (eV) |
|---|---|
| C#C.C/N=C(\OC)C(F)=S | 1.89 ± 0.03 |
| C/N=C/C1SC(F)=C1OC | 0.41 ± 0.03 |
| C=O.CN1C=CSC(F)=C1 | 0.49 ± 0.03 |

From C=C(Cl)C(C)(C)/C=N/S

| product | reaction energy (eV) |
|---|---|
| CC1(C)[C@@H](N=S)[C@]1(C)Cl | 0.80 ± 0.09 |
| C=C(Cl)C(C)(C)/C=[NH+]/[S-] | 0.28 ± 0.03 |

From C=C(C)/C(Cl)=C/COCO

| product | reaction energy (eV) |
|---|---|
| C=C(C)/C(Cl)=C/CO.C=O | 0.75 ± 0.03 |
| C=CC(Cl)C(=C)C.O=CO | -0.31 ± 0.03 |
| C=CC(O)(Cl)C(=C)C.C=O | 0.75 ± 0.03 |
| C=C(C)C1(Cl)CCOCO1 | -0.58 ± 0.03 |

From O/C=C(\F)Cl.O[C@@H]1C[C@H]1Cl

| product | reaction energy (eV) |
|---|---|
| O[C@H](O[C@@H]1C[C@H]1Cl)[C@H](F)Cl | -1.10 ± 0.03 |
| O[C@@H](O[C@@H]1C[C@H]1Cl)[C@@H](F)Cl | -1.11 ± 0.03 |
| OC[C@@](F)(Cl)O[C@@H]1C[C@H]1Cl | -1.21 ± 0.03 |

From C/N=C(\S)NS.CC/C=C(\N)S

| product | reaction energy (eV) |
|---|---|
| C/[NH+]=C(\S)NS.CC/C=C(\N)[S-] | -0.04 ± 0.04 |

From CCC(=O)[C@@]1(C)C[C@H]1N=O

| product | reaction energy (eV) |
|---|---|
| C=C(C/C=N/O)C(=O)CC | -0.83 ± 0.03 |
| CCC(=O)/C(C)=C\CN=O | -0.13 ± 0.03 |
| CC=C=O.C[C@@H]1C[C@H]1N=O | 1.26 ± 0.03 |

From C=CC1(C)CC(=O)C1

| product | reaction energy (eV) |
|---|---|
| C=C1CC(C)=CCO1 | -0.13 ± 0.01 |
| C=C=O.C=CC(=C)C | 0.89 ± 0.01 |
| C=CC1(C)C=C(O)C1 | 0.61 ± 0.01 |